[R]C=C=C with water (addition): calculated barriers for 5 substituents R (gas phase, no zero-point energy; relative to separate molecules; lowest routes found; from a machine-learned potential)

R = carboxymethyl: C=C=CCC(=O)O.O → C/C(O)=C\CC(=O)O

| R | barrier (kcal/mol) | reaction energy (kcal/mol) |
|---|---|---|
| hydroxymethyl | 54.7 ± 0.3 | -30.3 ± 0.3 |
| methoxymethyl | 53.6 ± 0.3 | -30.3 ± 0.3 |
| methylsulfinyl | 53.1 ± 0.5 | -32.2 ± 0.5 |
| carboxymethyl | 53.0 ± 0.4 | -30.3 ± 0.3 |
| 4-chlorophenyl | 53.6 ± 0.8 | -29.0 ± 0.8 |